Easiest reactions found, calculated (gas phase, no zero-point energy; products apart; closed-shell steps only; from a machine-learned potential, ±0.5 kcal/mol)

CP[Si](S)(Br)ON
- Br.CP[Si](=S)ON: reaction energy 43.6 kcal/mol   Ea = 43.6 kcal/mol